Computed activation energies (gas phase, electronic energies; closed-shell steps only; machine-learned potential)

CSSCC=O

| product | barrier (eV) | kind |
|---|---|---|
| CS.O=CC=S | 2.44 ± 0.02 | loss of methanethiol |
| C=S.CSC=O | 2.58 ± 0.02 |  |
| CSS/C=C/O | 2.87 ± 0.02 | [1,3] hydrogen shift |
| CSS/C=C\O | 3.04 ± 0.02 | [1,3] hydrogen shift |
| C=S.O=CCS | 3.19 ± 0.02 |  |
| OC1CSSC1 | 3.69 ± 0.02 |  |

* * *

Cc1ccc(CSSCCO)cc1

| product | barrier (eV) | kind |
|---|---|---|
| Cc1ccc(C=S)cc1.OCCS | 3.06 ± 0.04 |  |
| C=O.CSSCc1ccc(C)cc1 | 3.85 ± 0.10 | loss of formaldehyde |
| CC1=C/C(=[S+]/CCO)C(C[S-])C=C1 | 4.00 ± 0.04 |  |

* * *

N#CCCSSCB(O)O

| product | barrier (eV) | kind |
|---|---|---|
| N#CCCS.OB(O)C=S | 2.92 ± 0.03 |  |
| C=CC#N.OB(O)CSS | 3.48 ± 0.03 |  |
| N#CCCSCSB(O)O | 3.53 ± 0.09 |  |
| N=C=CCSSCB(O)O | 4.27 ± 0.03 |  |

* * *

FCCSSC[SiH3]

| product | barrier (eV) | kind |
|---|---|---|
| C=S.FCCS[SiH3] | 2.10 ± 0.02 |  |
| C=[SiH2].FCCSS | 2.80 ± 0.02 |  |
| C=CSSC[SiH3].F | 2.81 ± 0.02 | loss of hydrogen fluoride |
| FCCS.[SiH3]C=S | 2.90 ± 0.02 |  |
| CCSSC[SiH2]F | 2.99 ± 0.02 |  |
| FCC=S.[SiH3]CS | 3.03 ± 0.02 |  |
| C[SiH2]SSCCF | 3.03 ± 0.03 |  |